Easiest reactions found, calculated (gas phase, no zero-point energy; reactants and products apart; ±0.6 kcal/mol)

**C=C([SiH2-])C=[OH+].COC1C=N1**
1. COC1=CN1C(C)([SiH2-])C=[OH+]; energy change -1.4 kcal/mol; activation energy 37.8 kcal/mol  (addition)

**Br.CN(C)CBr**
1. CN(C)C(Br)Br.[H][H]; energy change 20.8 kcal/mol; activation energy 54.9 kcal/mol